Computed reactions, easiest found (electronic energies, gas phase; products apart; ±0.4 kcal/mol)

C[BH2-][NH+]=C=NC
- CBN/C=N/C: ΔE = -47.5 kcal/mol, barrier 12.9 kcal/mol  ([1,3] hydrogen shift)
- CBN=C=NC.[H][H]: ΔE = -7.2 kcal/mol, barrier 31.1 kcal/mol  (loss of hydrogen)
- BN=C=NC.C: ΔE = -11.7 kcal/mol, barrier 36.9 kcal/mol  (loss of methane)
- CBN.[C-]#[N+]C: ΔE = -23.8 kcal/mol, barrier 51.2 kcal/mol